[1,3] hydrogen shift, calculated reaction energy (gas phase, electronic energies; closed-shell steps only; from a machine-learned potential)

(reaction energy; kcal/mol)
CN(SC(N)Cl)C(=O)S | CN(SC(N)Cl)C(O)=S | 4.9 ± 0.6
CC1(O)SNC1=C=C=S | CC1(O)SN=C1C=C=S | -12.5 ± 0.6
CS(=O)Cc1cccc(-c2cccs2)c1 | C[S+](O)[CH-]c1cccc(-c2cccs2)c1 | 25.8 ± 1.1
CO[C@H](OC(N)=O)[C@@H](C)N | CO[C@H](OC(=N)O)[C@@H](C)N | 19.8 ± 0.7
C=C=C(N)P(C)CS | C=CC(=N)P(C)CS | -12.7 ± 0.6
O=C1CCSC(=O)C1 | O=C1C=C(O)SCC1 | 8.2 ± 0.6
C=C(C)C(F)(Cl)C(C)=S | C=C(C)C(F)(Cl)C(=C)S | 1.9 ± 0.6
O=C1CCSC(=O)C1 | O=C1C=C(O)CCS1 | 3.2 ± 0.6
C=CN/C(O)=C/C | C/C=C(O)/N=C/C | -5.5 ± 0.5
CS(=O)(=O)Cc1cccc(OO)c1 | CS(=O)(O)=Cc1cccc(OO)c1 | 43.5 ± 0.9
CCC#CC(C)(Cl)CC(=O)S | CCC#CC(C)(Cl)/C=C(\O)S | 20.0 ± 0.8
C[O+](CC(=O)O)[B-](F)(F)F | C[O+](C=C(O)O)[B-](F)(F)F | 23.1 ± 0.7
CC(=S)C1(S)CCC(=O)B1N | CC(=S)C1(S)CC=C(O)B1N | 2.5 ± 0.8
CCCC(=O)C(O)CF | CC/C=C(\O)C(O)CF | 12.1 ± 0.6
NCCCC/C(N)=C/O | NCCC/C=C(\[NH3+])[CH-]O | 67.9 ± 0.6